Isomers, calculated energies in eV (gas phase, no zero-point energy; best shapes found; ±0.02 eV)

isomer,energy
C/N=C1\C=CC=C1C,0.00
C=C1CC=C/C1=N\C,0.06
C=NC1=C(C)CC=C1,0.12
C=C1C=CC=C1NC,0.12
C=NC1=CCCC1=C,0.19